Isomers by computed energy, eV (electronic energies, gas phase; best shapes found; machine-learned potential, ±0.02 eV)

C=C=C1COP1C  0.00
C=POCC#CC  0.21
CP1CC#CCO1  0.41
C=C=C(CO)P=C  0.57